Isomers, calculated energies in kcal/mol (electronic energies, gas phase; best shapes found; from a machine-learned potential, ±0.5 kcal/mol)

| isomer | energy |
|---|---|
| COC(C)CNC=S | 0 |
| CO[C@H]1CN[C@@H](S)C1 | 6 |
| CO[C@H]1C[NH2+][C@@H]([S-])C1 | 24 |
| CO[C@@H]1[CH-][C@H](S)[NH2+]C1 | 67 |

| isomer | energy |
|---|---|
| C#CC(S)N(N)C(C)=O | 0 |
| C=C=CSC(C)(O)N=N | 15 |
| C#C[C@H]1S[C@](C)(O)N1N | 18 |
| C#C/C=[N+](\N)C(C)(O)[S-] | 29 |

| isomer | energy |
|---|---|
| CC(C)SC=S | 0 |
| C[C@H]1C[C@@H](S)S1 | 3 |
| CC(S)CC=S | 6 |

| isomer | energy |
|---|---|
| C=C(C)/C=C/P | 0 |
| C=C/C=C\CP | 3 |
| C=CC/C=C/P | 7 |
| C1CC1C1CP1 | 9 |
| P/C=C/C1CC1 | 12 |
| P=CCC1CC1 | 12 |